Easiest reactions found, calculated (electronic energies, gas phase; products apart; closed-shell steps only; from a machine-learned potential)

{
  "reactant": "ON1CC=C1Cl",
  "reactions_kj_mol": [
    {
      "product": "C=C/C(Cl)=N/O",
      "barrier": 82,
      "reaction_energy": -112,
      "error": 2,
      "type": "ring opening"
    },
    {
      "product": "C=C/C(Cl)=N\\O",
      "barrier": 188,
      "reaction_energy": -100,
      "error": 2,
      "type": "ring opening"
    },
    {
      "product": "OC1CN=C1Cl",
      "barrier": 210,
      "reaction_energy": -167,
      "error": 9,
      "type": "[1,3] shift of a group"
    },
    {
      "product": "O[N+]1=CC[C-]1Cl",
      "barrier": 260,
      "reaction_energy": 132,
      "error": 2,
      "type": "[1,2] hydrogen shift"
    },
    {
      "product": "[O-][N+]1=C(Cl)CC1",
      "barrier": 276,
      "reaction_energy": -41,
      "error": 2,
      "type": "[1,4] hydrogen shift"
    }
  ]
}

* * *

{
  "reactant": "CC#C/C(=C\\C(C)C)OC",
  "reactions_kj_mol": [
    {
      "product": "CC=C=C(C=C(C)C)OC",
      "barrier": 205,
      "reaction_energy": 3,
      "error": 2,
      "type": "[1,5] hydrogen shift"
    },
    {
      "product": "CC=C=C(OC)[C@@H]1C[C@@H]1C",
      "barrier": 291,
      "reaction_energy": 46,
      "error": 9
    }
  ]
}

* * *

{
  "reactant": "C=C(CN=O)SC",
  "reactions_kj_mol": [
    {
      "product": "C=C(/C=[NH+]\\[O-])SC",
      "barrier": 198,
      "reaction_energy": -33,
      "error": 2,
      "type": "[1,2] hydrogen shift"
    },
    {
      "product": "CSC1C=NOC1",
      "barrier": 237,
      "reaction_energy": -108,
      "error": 2
    },
    {
      "product": "C=C(/C=N/O)SC",
      "barrier": 248,
      "reaction_energy": -71,
      "error": 2,
      "type": "[1,3] hydrogen shift"
    },
    {
      "product": "C#CSC.C=NO",
      "barrier": 252,
      "reaction_energy": 106,
      "error": 2
    }
  ]
}

* * *

{
  "reactant": "CC[C@@]1(C)NC[C@@H](N)[C@H]1N",
  "reactions_kj_mol": [
    {
      "product": "CCC(C)(CN)NCC=N",
      "barrier": 400,
      "reaction_energy": 62,
      "error": 3
    },
    {
      "product": "CC[C@@H](C)NC[C@@H](N)C=N",
      "barrier": 405,
      "reaction_energy": 56,
      "error": 3
    },
    {
      "product": "CC[C@@](C)(NC)[C@H](N)C=N",
      "barrier": 414,
      "reaction_energy": 63,
      "error": 3
    },
    {
      "product": "CC.CC1=NC[C@@H](N)[C@H]1N",
      "barrier": 415,
      "reaction_energy": 45,
      "error": 3,
      "type": "loss of ethane"
    },
    {
      "product": "C=N[C@](C)(CC)[C@H](N)CN",
      "barrier": 463,
      "reaction_energy": 63,
      "error": 3
    }
  ]
}